Substituent effects on [R]c1cc(C(C)C)n[nH]1 ([1,5] hydrogen shift), computed (gas phase, no zero-point energy; closed-shell steps only; lowest routes found; ±0.8 kcal/mol)

R = dimethylphosphino: CC(C)c1cc(P(C)C)[nH]n1 → CC(C)C1=CC(P(C)C)N=N1

| R | barrier (kcal/mol) | reaction energy (kcal/mol) |
|---|---|---|
| dimethylphosphino | 54 | +24 |
| amino | 55 | +28 |
| cyanomethyl | 56 | +26 |
| trifluoromethoxy | 58 | +27 |
| H | 54 | +25 |